Calculated relative energies of isomers, kJ/mol (gas phase, no zero-point energy; best shapes found; machine-learned potential, ±2 kJ/mol)

| isomer | energy |
|---|---|
| CC1=C(CS)C=CC1 | 0 |
| C=C1CCC=C1CS | 9 |
| C=C1CCCC12CS2 | 16 |
| CC1=C2CSC2CC1 | 42 |